Calculated reactions, lowest barriers found (gas phase, no zero-point energy; products apart; from a machine-learned potential, ±2 kJ/mol)

CN(C)/C=C/CBr
1. C=CC(Br)N(C)C; barrier 87 kJ/mol, ΔE = 3 kJ/mol
2. C[NH+](C)/C=[C-]/CBr; barrier 292 kJ/mol, ΔE = 260 kJ/mol
3. CN(C)C/C=C/Br; barrier 318 kJ/mol, ΔE = 34 kJ/mol

---

OCC/C=C/CBr
1. C=CCCBr.C=O; barrier 206 kJ/mol, ΔE = 90 kJ/mol
2. Br.C=C/C=C\CO; barrier 215 kJ/mol, ΔE = 84 kJ/mol
3. Br.C=C/C=C/CO; barrier 218 kJ/mol, ΔE = 78 kJ/mol
4. C=C/C=C/CBr.O; barrier 285 kJ/mol, ΔE = 38 kJ/mol
5. BrCCC1CCO1; barrier 307 kJ/mol, ΔE = 38 kJ/mol
6. BrCC1CCCO1; barrier 315 kJ/mol, ΔE = -40 kJ/mol
7. C/C=C/CBr.C=O; barrier 390 kJ/mol, ΔE = 80 kJ/mol

---

O=C/C=C\CBr
1. O/C=C\C=C\Br; barrier 131 kJ/mol, ΔE = 24 kJ/mol
2. Br.C=CC=C=O; barrier 216 kJ/mol, ΔE = 70 kJ/mol